Isomers, calculated energies in kcal/mol (gas phase, electronic energies; best shapes found)

SC1C=CSNC1  0.0
C1NSC[C@@H]2S[C@H]12  0.6 ± 0.5
N=CC(S)CC=S  8.0 ± 0.5
CNS/C=C\C=S  17.5 ± 0.5
[S-]C1CC=[S+]NC1  47.7 ± 2.1

---

CC1C=CC(F)=N/C1=C/O  0.0
C[C@H]1C=C[C@@H](F)N=C1C=O  2.0 ± 0.7
C[C@H]1C[C@@H]2[C@@H](F)N2C1=C=O  30.4 ± 0.7